[1,5] hydrogen shift, calculated (gas phase, no zero-point energy; closed-shell steps only; from a machine-learned potential, ±3 kJ/mol)

reaction energy, barrier in kJ/mol
C=CN(CBr)/C(C=O)=N/C | C=CN(CBr)/C(=C/O)N=C | 11 | 161
CP1CN=C(C(C)(C)F)C=N1 | CP1C=NC(C(C)(C)F)=CN1 | -26 | 197
CC(C)/C(O)=N/C(=S)Cl | CC(C)C(=O)/N=C(\S)Cl | 10 | 23
C/C=C/N=C1/NC(N)CC1=O | CC=C=NC1=C(O)CC(N)N1 | 110 | 231
CP1CCC=CC1=O | CP1CC=CC=C1O | 34 | 338
N=C=C(CN)SNO | N#C[C-](C[NH3+])SNO | 31 | 136
C=C1CC=C(C)N=N1 | C=C1C=CC(C)=NN1 | -78 | 200